Computed reactions and their energies (gas phase, electronic energies; relative to separate molecules; products apart, ions in contact; closed-shell steps only; machine-learned potential)

Reactions of CBC.O=[N+]([O-])/C=C\C(F)F
→ CB(C)O/[N+]([O-])=C\CC(F)F: energy change -57.9 ± 0.8 kcal/mol  (addition)
→ CBCON(O)/C=C\C(F)F: energy change 2.2 ± 0.8 kcal/mol  (addition)
→ C[BH-]1CON(/C=C\C(F)F)[OH+]1: energy change -3.8 ± 0.8 kcal/mol

Reactions of F.O=[N+]([O-])/C=C/C(F)F
→ [O-]/[N+](O)=C/C(F)C(F)F: energy change 0.5 ± 0.6 kcal/mol  (addition)
→ F/C=C/C(F)F.O=NO: energy change 2.6 ± 0.6 kcal/mol
→ O=[N+]([O-])C(F)CC(F)F: energy change -14.9 ± 0.6 kcal/mol  (addition)

Reactions of CO/C(=C\CN)CC[SiH3]
→ CO/C(=[C-]\C[NH3+])CC[SiH3]: energy change 67.7 ± 0.6 kcal/mol  ([1,3] hydrogen shift)
→ C=O.NC/C=C/CC[SiH3]: energy change 12.5 ± 0.6 kcal/mol  (loss of formaldehyde)
→ C=C(CC[SiH3])OC.C=N: energy change 17.8 ± 0.6 kcal/mol

Reactions of C=NC1[BH-]2C=[N+]21.O=C1C[S+]=C1[S-]
→ OC1(C/N=C2\BC=N2)CSC1=S: energy change -21.6 ± 0.8 kcal/mol

Reactions of CNC.CS/C=C\[N+](=O)[O-]
→ C=[NH+]C.CS/C=C\N([O-])O: energy change 44.1 ± 2.1 kcal/mol  (hydrogen transfer between molecules)

Reactions of CCO.O=[N+]([O-])/C=C\F
→ CCO/C=C\F.O=NO: energy change -4.7 ± 0.6 kcal/mol
→ CCO/C=C/F.O=NO: energy change -4.8 ± 0.6 kcal/mol

Reactions of O=[N+]([O-])/C=C/[SiH3].O=[N+]([O-])O
→ O=[N+]([O-])[C@@H]1ON(O)O[C@H]1[SiH3]: energy change -3.8 ± 0.7 kcal/mol  ([3+2] cycloaddition)
→ O=[N+]([O-])OC(C[SiH3])[N+](=O)[O-]: energy change -16.2 ± 0.7 kcal/mol  (addition)

Reactions of O.O=[N+]([O-])/C=C/CO
→ O=[N+]([O-])CC(O)CO: energy change -15.9 ± 0.6 kcal/mol  (addition)